Loss of formaldehyde, calculated (gas phase, electronic energies; products apart; closed-shell steps only)

(barrier, reaction energy; kcal/mol)
C=C=C(CO)CCCC | C=O.CC#CCCCC | 41.6 ± 0.4 | 16.7 ± 0.4
CONC(N)(C#CO)OC | C=O.CONC(N)=C=CO | 45.3 ± 0.7 | 2.5 ± 0.7
C#CC(S)(OC)C(=C)Cl | C=C=C(S)C(=C)Cl.C=O | 48.8 ± 0.6 | 1.7 ± 0.6
C=NOCBr | C=NBr.C=O | 59.4 ± 2.0 | 6.3 ± 0.3
C/C(=N\NC=O)C(C)O | C=C(N=N)C(C)O.C=O | 92.8 ± 0.7 | 53.4 ± 0.6
C=CN(C)C(F)CO | C=CN(C)CF.C=O | 106.8 ± 0.6 | 20.4 ± 0.6